Loss of hydrogen sulfide, calculated (gas phase, no zero-point energy; closed-shell steps only; from a machine-learned potential, ±2 kJ/mol)

(barrier; kJ/mol)
CCC(F)(S)C1OCO1 | C/C=C(\F)C1OCO1.S | 321
C=C(S)OCOC | C#COCOC.S | 356
C[C@@H](CCl)C[C@@H](S)CCl | CC(/C=C/CCl)CCl.S | 308
C[C@@H](CS)[C@@](C)(O)F | C=C(C)C(C)(O)F.S | 313
O[C@@H]1C[C@@]1(S)Cl | C=C(Cl)C=O.S | 210
O/C(S)=C1/CN(OS)N1 | O=C=C1CN(OS)N1.S | 231